Calculated relative energies of isomers, kcal/mol (electronic energies, gas phase; best shapes found; ±0.6 kcal/mol)

| isomer | energy |
|---|---|
| O=C1CCOC1(O)CF | 0 |
| O=C(CF)C(=O)CCO | 9 |
| O=C(CCO)/C(O)=C\F | 10 |
| O=C(CF)/C(O)=C/CO | 12 |
| O=C(CF)/C(O)=C\CO | 16 |
| O=C(CF)C1(O)CCO1 | 20 |

| isomer | energy |
|---|---|
| O=CC(=O)S | 0 |
| O=CC(O)=S | 1 |
| O=C1SC1O | 14 |

| isomer | energy |
|---|---|
| O=C1OCC=C1CB(O)O | 0 |
| CC(=O)C(=C=O)CB(O)O | 18 |
| O=C1OB(O)C[C@H]1[C@H]1CO1 | 29 |
| O=C/C=C(\C=O)CB(O)O | 31 |
| OB1CC(C2CO2)=C(O)O1 | 48 |
| O=C=C(CB(O)O)C1CO1 | 55 |
| OB(O)OC1=C(C2CO2)C1 | 72 |
| O=CCOC#CCB(O)O | 75 |

| isomer | energy |
|---|---|
| CC(=C=O)CC(F)F | 0 |
| CC(=C=O)C(F)CF | 8 |
| CC1(C=O)CC1(F)F | 10 |
| O=C1CC1CC(F)F | 19 |
| OC1=C(CC(F)F)C1 | 39 |